Substituent effects on [R]C1=CCC1 with bromide, computed (gas phase, electronic energies; relative to the pair in contact; closed-shell steps only; lowest routes found; from a machine-learned potential)

R = methoxy: COC1=CCC1.[Br-] → CO/[C-]=C/CCBr

barrier, reaction energy (kcal/mol)
cyano: 40.3 ± 0.5, 31.6 ± 0.5
methylsulfonyl: 44.2 ± 0.6, 32.5 ± 0.8
carboxy: 44.8 ± 0.6, 35.2 ± 0.6
ethynyl: 45.6 ± 0.5, 39.5 ± 0.5
chloro: 45.8 ± 0.4, 38.1 ± 0.5
dimethylphosphino: 47.0 ± 0.6, 40.9 ± 0.6
trifluoromethoxy: 48.3 ± 0.7, 34.9 ± 0.8
fluoro: 51.5 ± 0.4, 45.0 ± 0.5
2-thienyl: 52.8 ± 0.7, 45.2 ± 0.7
4-methoxyphenyl: 54.3 ± 0.9, 46.1 ± 0.9
H: 57.1 ± 0.4, 53.9 ± 0.4
propargyl: 57.1 ± 0.6, 52.2 ± 0.6
methoxy: 59.4 ± 0.5, 51.8 ± 0.6